Isomers, calculated energies in kcal/mol (electronic energies, gas phase; best shapes found)

isomer,energy
SN1COCS1,0.0
C=[N+]([S-])SCO,9.3 ± 0.5
COC[N+](=S)[S-],14.0 ± 0.5
S=NCOCS,17.3 ± 2.0
[S-]N1COC[SH+]1,45.1 ± 0.5

isomer,energy
C=CC(/C=N/O)C(=O)Cl,0.0
C[C@@H]1C=[N+]([O-])[C@H]1C(=O)Cl,11.9 ± 0.6
C[C@@H]1/C(=N\O)[C@H]1C(=O)Cl,14.7 ± 0.6
C[C@@H]1[C@@H](N=O)[C@H]1C(=O)Cl,15.6 ± 0.6
C[C@@H](Cl)[C@H](C=C=O)N=O,20.0 ± 0.6
C[C@@H](C=C=O)[C@H](Cl)N=O,23.5 ± 0.6
C[C@H]1/C(=C(\O)Cl)[C@@H]1N=O,44.1 ± 0.6

isomer,energy
CCC[SiH2]Br,0.0
CCC([SiH3])Br,35.7 ± 0.4
CC([SiH3])CBr,36.3 ± 0.4

isomer,energy
COC1(C)C=CC(C)(C)S1,0.0
COC1C=C(C)SC1(C)C,1.0 ± 0.7
CO[C@@H]1C=C(C)SC[C@@H]1C,1.0 ± 0.7
CO/C(=C/C(C)=S)C(C)C,12.5 ± 0.8
C=C(C)C(CC(C)=S)OC,18.0 ± 0.7
C=C(C)C(/C=C(/C)S)OC,21.2 ± 0.7

isomer,energy
N#CC1(Br)CCCC1,0.0
C=CCCC(Br)C#N,18.9 ± 0.6
BrC1=C=NCCCC1,44.8 ± 0.6
C=C[C@@H]1C[C@H](Br)[C]N1,52.0 ± 0.6

isomer,energy
C/C=C/CCC(Br)CCl,0.0
CC/C=C\CC(Br)CCl,1.5 ± 0.6
CC/C=C/CC(Br)CCl,1.9 ± 0.6
C=CCCCC(Br)CCl,2.5 ± 0.6
ClCC(Br)CCC1CC1,8.8 ± 0.6